Addition, calculated (gas phase, no zero-point energy; relative to separate molecules; closed-shell steps only)

reaction energy in eV
F.N=C=NCBr>>N=C(F)NCBr  -0.91 ± 0.02
C1CSP1.CNN=C=N>>CNN(C=N)P1CCS1  -1.54 ± 0.03
CS.O=C1C=C(C(F)(F)F)C(=O)N1>>CS[C@@H]1C(=O)NC(=O)[C@H]1C(F)(F)F  -1.16 ± 0.04
O=C1C=C(O)C(=O)N1.c1c[nH]cn1>>O=C1C[C@@](O)([C@H]2C=NC=N2)C(=O)N1  -0.21 ± 0.04
C=CCN=C=N.P>>C=CCN(P)C=N  -1.04 ± 0.02
C=P.N#CC1=CC(=O)NC1=O>>C=P[NH+]=C=C1C=C([O-])NC1=O  0.54 ± 0.03